Easiest reactions found, calculated (gas phase, electronic energies; products apart; from a machine-learned potential)

CC/C(=N/O)SC#N
- CCc1noc(=N)s1: activation energy 2.34 ± 0.02 eV   ΔE -0.49 ± 0.03 eV
- CC/C(N=C=S)=N/O: activation energy 2.50 ± 0.02 eV   ΔE -0.29 ± 0.02 eV
- CC=C=NO.N=C=S: activation energy 2.56 ± 0.02 eV   ΔE +1.49 ± 0.03 eV
- CCC#N.N#CSO: activation energy 2.99 ± 0.09 eV   ΔE -0.29 ± 0.02 eV
- C/C=C(\NO)SC#N: activation energy 3.13 ± 0.02 eV   ΔE +0.73 ± 0.02 eV